Calculated barriers (electronic energies, gas phase; relative to separate molecules; closed-shell steps only; from a machine-learned potential)

reactant: NC[C@@]1(NN)C[C@H]1N
product: CC(C=N)(CN)NN
barrier: 61.7 ± 2.1 kcal/mol

reactant: NC[C@@]1(NN)C[C@H]1N
product: N=CCC(CN)NN
barrier: 91.6 ± 0.6 kcal/mol

reactant: CC1(S)NCCS1
product: CC1([S-])[NH2+]CCS1
barrier: 30.9 ± 0.5 kcal/mol

reactant: CC1(S)NCCS1
product: CC1=NCCS1.S
barrier: 30.9 ± 0.5 kcal/mol

reactant: CC1(S)NCCS1
product: CC(=S)NCCS
barrier: 33.3 ± 0.5 kcal/mol

reactant: CC1(S)NCCS1
product: C/C(S)=N/CCS
barrier: 42.4 ± 0.5 kcal/mol

reactant: C=C(C)C(C#N)=C(C)C
product: C=C(C)C(=C=N)C(=C)C
barrier: 64.3 ± 0.6 kcal/mol

reactant: C=C(C)C(C#N)=C(C)C
product: C=C(C)[C@@]1(C#N)C[C@@H]1C
barrier: 69.7 ± 2.1 kcal/mol

reactant: C=C(C)C(C#N)=C(C)C
product: C=C=C.CC(C)=C=C=N
barrier: 96.5 ± 0.6 kcal/mol

reactant: NC1C=C1O.N[C@@H]1[C@H]2ON12
product: NCC=C=O.N[C@@H]1[C@H]2ON12
barrier: 30.8 ± 0.8 kcal/mol

reactant: CN1CCCCC1C#N
product: C/N=C/CCCC=C=N
barrier: 71.6 ± 0.6 kcal/mol

reactant: CN1CCCCC1C#N
product: C=NCCCCC=C=N
barrier: 72.2 ± 0.6 kcal/mol

reactant: CN1CCCCC1C#N
product: CN1CCCCC1=C=N
barrier: 96.8 ± 0.6 kcal/mol

reactant: CN1CCCCC1C#N
product: CN1CCC[C@@H]2C(=N)[C@H]21
barrier: 128.7 ± 0.6 kcal/mol

reactant: CC1CC(N)=C(CO)N1
product: C=C1NC(C)CC1=N.O
barrier: 42.1 ± 0.7 kcal/mol

reactant: CC1CC(N)=C(CO)N1
product: C=C(N)[C-](CO)/[NH+]=C/C
barrier: 64.6 ± 0.7 kcal/mol

reactant: CC1CC(N)=C(CO)N1
product: C=CC/C(N)=C(\N)CO
barrier: 68.2 ± 0.6 kcal/mol

reactant: CC1CC(N)=C(CO)N1
product: C.NC1=C(CO)N=CC1
barrier: 82.0 ± 2.1 kcal/mol

reactant: CC1CC(N)=C(CO)N1
product: C=O.CC1CC(N)=CN1
barrier: 100.1 ± 0.6 kcal/mol

reactant: CC1CC(N)=C(CO)N1
product: CC(C)NC(=C=N)CO
barrier: 105.9 ± 0.7 kcal/mol

reactant: CC1CC/C(=N\N)C1
product: CC1CC/C(=[NH+]\[NH-])C1
barrier: 68.0 ± 0.6 kcal/mol

reactant: CC1CC/C(=N\N)C1
product: CC1C=C(NN)CC1
barrier: 75.9 ± 0.6 kcal/mol

reactant: CC1CC/C(=N\N)C1
product: C[C@@H]1CC[C@@H](N=N)C1
barrier: 76.5 ± 0.6 kcal/mol

reactant: CC1CC/C(=N\N)C1
product: CCC(C)CC#[N+][NH-]
barrier: 83.0 ± 0.6 kcal/mol

reactant: C=C(C#CC(C)Cl)N=O
product: CC(Cl)C#CC1=NOC1
barrier: 36.0 ± 0.7 kcal/mol

reactant: C=C(C#CC(C)Cl)N=O
product: C=C(N=O)C(Cl)=C=CC
barrier: 54.7 ± 0.7 kcal/mol

reactant: C=C(C#CC(C)Cl)N=O
product: CC=C=C=C(CCl)N=O
barrier: 55.2 ± 0.6 kcal/mol

reactant: C=C(C#CC(C)Cl)N=O
product: C=CC#CC(=C)N=O.Cl
barrier: 59.9 ± 0.6 kcal/mol

reactant: C=C(C#CC(C)Cl)N=O
product: CC(Cl)=C=C=C(C)N=O
barrier: 68.7 ± 0.6 kcal/mol